Calculated barriers for different R in [R]CC(=O)C=C with silane (addition) (gas phase, electronic energies; relative to separate molecules; lowest routes found; from a machine-learned potential)

R = isopropenyl: C=CC(=O)CC(=C)C.[SiH4] → C=C(C)C/C(=C/C)O[SiH3]

| R | barrier (kJ/mol) | reaction energy (kJ/mol) |
|---|---|---|
| cyano | 105 ± 2 | -182 ± 2 |
| chloro | 105 ± 2 | -184 ± 2 |
| fluoro | 106 ± 2 | -184 ± 2 |
| ethynyl | 107 ± 2 | -178 ± 2 |
| methoxycarbonyl | 107 ± 3 | -184 ± 3 |
| oxiranyl | 108 ± 3 | -174 ± 3 |
| formyl | 111 ± 2 | -174 ± 2 |
| H | 112 ± 2 | -172 ± 2 |
| isopropenyl | 115 ± 3 | -176 ± 3 |
| silyl | 115 ± 2 | -169 ± 2 |
| trimethylsilyl | 116 ± 3 | -166 ± 3 |
| 2-hydroxyethyl | 117 ± 3 | -167 ± 3 |
| phenoxy | 123 ± 4 | -185 ± 4 |